Computed activation energies (electronic energies, gas phase; relative to separate molecules)

N=C=NCOc1ccccc1.[SiH4]

| product | barrier (kcal/mol) | kind |
|---|---|---|
| N=CN([SiH3])COc1ccccc1 | 37.4 ± 0.8 | addition |
| N=C=NCOC1=CCC=CC1[SiH3] | 48.4 ± 0.9 | addition |
| N=C=NCOC1=CC([SiH3])C=CC1 | 48.5 ± 0.9 | addition |
| N=C=NCOC1([SiH3])C=CCC=C1 | 49.6 ± 0.9 | addition |
| N=C=NC[SiH3].Oc1ccccc1 | 84.6 ± 2.2 |  |

N=C=NC[N+](=O)[O-].[SiH4]

| product | barrier (kcal/mol) | kind |
|---|---|---|
| N=CN([SiH3])C[N+](=O)[O-] | 34.5 ± 0.6 | addition |
| N=C=NC[NH+]([O-])O[SiH3] | 48.6 ± 0.6 | addition |
| O=[N+]([O-])CN=C=N[SiH3].[H][H] | 48.8 ± 0.6 |  |

CP(C)CN=C=N.[SiH4]

| product | barrier (kcal/mol) | kind |
|---|---|---|
| CP(C)CN([SiH3])C=N | 32.3 ± 0.6 | addition |
| CP(C)C/N=C/N[SiH3] | 34.0 ± 0.6 | addition |
| CP(C)C/N=C(/N)[SiH3] | 60.2 ± 0.6 | addition |

N#CCN=C=N.[SiH4]

| product | barrier (kcal/mol) | kind |
|---|---|---|
| N#CC/N=C/N[SiH3] | 34.6 ± 0.5 | addition |
| C=NC=N.[C-]#[N+][SiH3] | 42.5 ± 0.5 |  |
| N=C=NC/C=N/[SiH3] | 49.9 ± 0.5 | addition |